Computed reactions and their energies (gas phase, no zero-point energy; products apart; from a machine-learned potential, ±3 kJ/mol)

reactant: C=[N:1][O:2]C#[C:3]C#N
product: C=[N:1][C:3](=C=[O:2])C#N
bonds: broken N1–O2; formed N1–C3
reaction energy: -249 kJ/mol


reactant: C=C1[C@]2(C)[C@H:3]([O:2][C:1]1=O)[S:4]2
product: C=C1C(C)([CH:3]=[O:2])[S:4][C:1]1=O
bonds: broken C1–O2, C3–S4; formed C1–S4
reaction energy: 29 kJ/mol

reactant: C=C1C(=O)O[C@H:1]2[S:2][C@@:3]12C
product: C=C1C(=O)O[C:1]([SH:2])=[C:3]1C
bonds: broken C1–H4, S2–C3; formed S2–H4
reaction energy: -12 kJ/mol

reactant: C=C1C(=O)O[C@H:1]2[S:2][C@@:3]12C
product: C=C1C(=O)O[C:1](=[S:2])[CH:3]1C
bonds: broken C1–H4, S2–C3; formed C3–H4
reaction energy: -27 kJ/mol

reactant: C=C1C(=O)O[C@@H]2[S:1][C@:2]12[CH3:3]
product: C=C1C(=O)OC([SH:1])[C:2]1=[CH2:3]
bonds: broken S1–C2, C3–H4; formed S1–H4
reaction energy: 18 kJ/mol

reactant: C=C1C(=O)O[C@@H:1]2[S:2][C@:3]12[CH3:4]
product: C=C1C(=O)O[CH:1]([CH3:4])[C:3]1=[S:2]
bonds: broken C1–S2, C3–C4; formed C1–C4
reaction energy: -18 kJ/mol

reactant: C[C@@]12C(=[CH2:1])[C:2](=O)[O:3][C@@H:4]1[S:5]2
product: CC1([CH:4]=[O:3])C(=[C:2]=O)[CH2:1][S:5]1
bonds: broken C2–O3, C4–S5; formed C1–S5
reaction energy: 116 kJ/mol


reactant: C[C@@H:1](CF)[C@H:2](C1CC1)[Br:3]
product: C/[C:1](CF)=[CH:2]/C1CC1.[BrH:3]
bonds: broken C1–H4, C2–Br3; formed Br3–H4
reaction energy: 97 kJ/mol

reactant: C[C@H:1]([C@@H](Br)C1CC1)[CH2:2][F:3]
product: C[C:1](C(Br)C1CC1)=[CH2:2].[FH:3]
bonds: broken C1–H4, C2–F3; formed F3–H4
reaction energy: 48 kJ/mol

reactant: C[C@@H](CF)[C@@H:1](Br)[CH:2]1C[CH2:3]1
product: CC(CF)/[C:1](Br)=[CH:2]\C[CH3:3]
bonds: broken C1–H4, C2–C3; formed C3–H4
reaction energy: -20 kJ/mol

reactant: C[C@@H](CF)[C@@H](Br)[CH:1]1[CH2:2][CH2:3]1
product: C[C@@H](CF)[C@@H](Br)[C:1]([CH3:2])=[CH2:3]
bonds: broken C1–H4, C2–C3; formed C2–H4
reaction energy: -28 kJ/mol